Calculated reaction path (electronic energies, gas phase; ±1.2 kJ/mol)

N#CCl.[BH4-] → C#N.[BH3-]Cl

8
reactant, positions in Å
C -0.92 0.68 2.66
N -1.35 1.00 3.68
Cl -0.31 0.23 1.21
B 0.56 -0.45 -1.58
H 1.12 -0.70 -2.64
H 0.80 0.71 -1.25
H 0.98 -1.21 -0.70
H -0.65 -0.60 -1.69

8
transition state, 65 kJ/mol above the reactant
C -0.93 0.46 1.23
N -0.80 0.27 2.39
Cl -1.86 1.24 0.05
B 0.80 -0.47 -0.85
H 1.65 -1.28 -0.53
H 1.25 0.62 -1.14
H 0.10 -0.29 0.22
H 0.02 -0.89 -1.68

8
product, -231 kJ/mol relative to the reactant
C -0.07 -0.45 2.17
N 0.25 -0.85 3.21
Cl -1.36 0.89 -0.60
B 0.25 0.13 -1.47
H 0.81 -0.52 -0.61
H 0.91 1.08 -1.83
H -0.40 -0.07 1.21
H -0.15 -0.55 -2.38

Changing bonds at start, saddle and product (Å; atoms numbered as listed): C1–Cl3 1.63, 1.70, 3.34; B4–H7 1.23, 1.28, 2.77; C1–H7 4.29, 1.63, 1.09; Cl3–B4 3.00, 3.28, 1.98